Calculated barriers (gas phase, no zero-point energy; relative to separate molecules; closed-shell steps only)

**CNN(C)CN.SC1=CSC1**
→ CN(CN)N(C)[C@@H]1SC[C@H]1S: barrier 41 ± 1 kcal/mol  (addition)
→ CNN(C)CN[C@@H]1SC[C@H]1S: barrier 46 ± 1 kcal/mol  (addition)
→ CNN(C)CN.CSC=C=S: barrier 47 ± 1 kcal/mol
→ CN(CN)NC[C@@H]1SC[C@H]1S: barrier 87 ± 1 kcal/mol  (addition)

**C=C(CN)N=N.C=N[Si](C)(N)S**
→ C=N[Si](C)(N)S.CC(CN)=[N+]=[N-]: barrier 39 ± 1 kcal/mol
→ C=N[Si](N)(S)C[NH2+][N-]C(=C)CN: barrier 47 ± 2 kcal/mol  (addition)

**FCC(P)C#CC1CC1**
→ FCC1P/C1=C/C1CC1: barrier 59 ± 2 kcal/mol
→ C=C(P)C#CC1CC1.F: barrier 62 ± 1 kcal/mol  (loss of hydrogen fluoride)
→ C/C=C/C#CC(P)CF: barrier 64 ± 2 kcal/mol
→ C=CCC#CC(P)CF: barrier 65 ± 2 kcal/mol
→ FCC(P)C1=C=CCC1: barrier 71 ± 2 kcal/mol  ([1,3] shift of a group)
→ CCC=C=C=C(P)CF: barrier 78 ± 1 kcal/mol
→ FC[C@@H](P)/C=C1/[C@H]2C[C@@H]12: barrier 91 ± 2 kcal/mol

**CC1=C(O[SiH3])OCC1**
→ CC(=C=O)CCO[SiH3]: barrier 31 ± 1 kcal/mol
→ CC1(C(=O)O[SiH3])CC1: barrier 49 ± 2 kcal/mol  ([1,3] shift of a group)
→ CC1CC[O+]=C1O[SiH2-]: barrier 52 ± 1 kcal/mol  ([1,4] hydrogen shift)
→ C=C1CCOC1=O.[SiH4]: barrier 63 ± 1 kcal/mol